Partners for CC(=O)OC(=O)CC#N: lowest calculated barriers found (gas phase, no zero-point energy; reactants and products apart; closed-shell steps only; ±4 kJ/mol)

- boron trifluoride → CC1(F)O[B-](F)(F)OC(CC#N)=[O+]1 (barrier 103 kJ/mol, reaction energy -11 kJ/mol)
- ethanol → CC#N.CCOC(=O)OC(C)=O (barrier 275 kJ/mol, reaction energy -44 kJ/mol)
- silane → CC=O.N#CCC(=O)O[SiH3] (barrier 140 kJ/mol, reaction energy -98 kJ/mol)
- aniline → C[C@@](O)(OC(=O)CC#N)[C@H]1C=CC=CC1=N (barrier 181 kJ/mol, reaction energy 65 kJ/mol)
- acetic acid → CC(=O)OC(C)(O)OC(=O)CC#N (barrier 60 kJ/mol, reaction energy -19 kJ/mol)
- performic acid → CC(=O)O.N#CC=C=O.O=COO (barrier 138 kJ/mol, reaction energy 97 kJ/mol)
- formonitrile oxide → CC(=O)OC(=O)Cc1ncno1 (barrier 65 kJ/mol, reaction energy -222 kJ/mol)
- formic acid → CC(=O)OC(=O)CC(=N)OC=O (barrier 96 kJ/mol, reaction energy -8 kJ/mol)
- hydrogen fluoride → CC(=O)F.N#CCC(=O)O (barrier 62 kJ/mol, reaction energy -21 kJ/mol)
- dimethylamine → CC(=O)OC(=O)CC(=N)N(C)C (barrier 196 kJ/mol, reaction energy -66 kJ/mol)